Computed reactions, easiest found (gas phase, electronic energies; reactants and products apart; closed-shell steps only; from a machine-learned potential)

**CO.O=C(Cl)CCF**

| product | reaction energy (kcal/mol) | barrier (kcal/mol) |
|---|---|---|
| COC(=O)CCF.Cl | -14.2 ± 0.6 | 14.9 ± 0.6 |
| COC(O)(Cl)CCF | -9.0 ± 0.6 | 39.9 ± 0.6 |
| OCC(O)(Cl)CCF | -13.6 ± 0.6 | 82.6 ± 0.6 |

**C=CC=C.NC(=O)CC(=O)Cl**

| product | reaction energy (kcal/mol) | barrier (kcal/mol) |
|---|---|---|
| C=C=CCOC(Cl)CC(N)=O | 13.4 ± 0.8 | 58.0 ± 0.8 |
| C/C=C/CNC(=O)CC(=O)Cl | -17.9 ± 0.8 | 70.6 ± 0.8 |

**C=C(C)CC(=O)Cl.CO**

| product | reaction energy (kcal/mol) | barrier (kcal/mol) |
|---|---|---|
| C=C(C)CC(O)(Cl)OC | -6.2 ± 0.6 | 35.6 ± 0.6 |
| COC(C)(C)CC(=O)Cl | -17.3 ± 0.6 | 51.4 ± 0.6 |

**CS/C=C(/N)Cl**

| product | reaction energy (kcal/mol) | barrier (kcal/mol) |
|---|---|---|
| CSC=C=N.Cl | 22.1 ± 0.4 | 40.9 ± 0.4 |
| CSCC(=N)Cl | -8.0 ± 0.4 | 59.3 ± 0.4 |

**CCCC(C)CCl**

| product | reaction energy (kcal/mol) | barrier (kcal/mol) |
|---|---|---|
| C=C(C)CCC.Cl | 16.8 ± 0.5 | 58.4 ± 0.5 |
| CCCC(Cl)CC | -1.5 ± 0.5 | 71.4 ± 0.5 |
| CC[C@H]1C[C@@H]1C.Cl | 23.9 ± 0.5 | 72.0 ± 0.5 |
| CCCCC(C)Cl | -1.6 ± 0.5 | 76.3 ± 0.5 |
| CC1CCCC1.Cl | 3.8 ± 0.5 | 78.3 ± 0.5 |
| C=CCCl.CCC | 25.4 ± 0.5 | 92.4 ± 2.1 |

**CCO.O=C(Cl)CCCl**

| product | reaction energy (kcal/mol) | barrier (kcal/mol) |
|---|---|---|
| CCOC(O)(Cl)CCCl | -8.4 ± 0.6 | 35.1 ± 0.7 |
| CC(O)C(=O)CCCl.Cl | -4.6 ± 0.6 | 48.2 ± 0.6 |
| Cl.O=C(CCO)CCCl | -2.9 ± 0.6 | 59.4 ± 0.6 |

**Cl.O=C(Cl)CF**

| product | reaction energy (kcal/mol) | barrier (kcal/mol) |
|---|---|---|
| OC(Cl)(Cl)CF | -0.9 ± 0.4 | 37.6 ± 0.4 |

**C=C/C=C/OC.O=C(Cl)Cc1cccs1**

| product | reaction energy (kcal/mol) | barrier (kcal/mol) |
|---|---|---|
| CO[C@H]1C=CC[C@@]2(CC(=O)Cl)SC=C[C@@H]12 | -16.4 ± 1.1 | 32.2 ± 1.1 |
| CO/C=C/[C@H](C)[C@@H]1C=CS/C1=C\C(=O)Cl | -10.0 ± 1.1 | 33.1 ± 1.1 |

**O=C(Cl)CC(F)F.Oc1ccccc1**

| product | reaction energy (kcal/mol) | barrier (kcal/mol) |
|---|---|---|
| O=C1C=CC=C[C@H]1[C@](O)(Cl)CC(F)F | 4.9 ± 1.0 | 25.0 ± 1.0 |
| OC1=C[C@H]2C=C[C@@H]1O[C@@]2(Cl)CC(F)F | 29.1 ± 1.0 | 48.2 ± 1.0 |
| OC1=CCC(O/C(Cl)=C\C(F)F)C=C1 | 35.7 ± 1.0 | 56.9 ± 1.0 |

**C/C=C(/C=N)SNC**

| product | reaction energy (kcal/mol) | barrier (kcal/mol) |
|---|---|---|
| C=N.CCC(=S)C=N | 9.4 ± 0.6 | 38.8 ± 0.6 |
| C=CC(=S)C=N.CN | 12.1 ± 0.6 | 41.2 ± 0.6 |
| CNC(C)C(=S)C=N | -5.9 ± 0.6 | 52.6 ± 0.6 |
| C/C=C1\SC1N.C=N | 18.0 ± 0.6 | 67.3 ± 0.6 |

**CSNC(=N)Br**

| product | reaction energy (kcal/mol) | barrier (kcal/mol) |
|---|---|---|
| Br.CSN=C=N | 19.8 ± 0.5 | 32.3 ± 0.5 |
| C=S.N=C(N)Br | 15.4 ± 0.4 | 49.2 ± 0.5 |
| C/[NH+]=C(\Br)N[S-] | 9.8 ± 0.4 | 67.8 ± 2.0 |

**CN1C=C=C(CN)O[SiH2]1**

| product | reaction energy (kcal/mol) | barrier (kcal/mol) |
|---|---|---|
| CN1C=CC2(CN2)O[SiH2]1 | -23.6 ± 0.6 | 31.7 ± 0.7 |
| CN1C=C2[C@H](N)[C@@H]2O[SiH2]1 | -4.8 ± 0.6 | 49.1 ± 0.6 |
| C#C/C(=C\N)O[SiH2]NC | -8.7 ± 0.6 | 58.7 ± 0.6 |